Calculated barriers (electronic energies, gas phase)

reaction, barrier (eV)
CSC1(C)C2=C(CC2)N1C >> C/N=C1\CC\C1=C(\C)SC  0.58 ± 0.03
CSC1(C)C2=C(CC2)N1C >> C=C1C(=C)C(C)(SC)N1C  1.23 ± 0.03
CSC1(C)C2=C(CC2)N1C >> C=S.CC1=C2CCC2N1C  1.70 ± 0.03
C=NC(C)(Br)SC >> CS/C(C)=N/CBr  1.05 ± 0.03
C=NC(C)(Br)SC >> CS/C(C)=N\CBr  1.33 ± 0.02
C=NC(C)(Br)SC >> C/N=C(/C)Br.C=S  1.75 ± 0.02
C=NC(C)(Br)SC >> C=NC(C)(C)SBr  2.28 ± 0.02
C=C([C@H](C)CC)[C@@H](C)OC >> C/C=C(/C)C(C)CC.C=O  2.09 ± 0.02
C=C([C@H](C)CC)[C@@H](C)OC >> C/C=C(\C)C(C)CC.C=O  2.24 ± 0.02
C=C([C@H](C)CC)[C@@H](C)OC >> CC[C@@H](C)[C@H]1C[C@]1(C)OC  3.32 ± 0.02
C=NC1(CC)COB1O >> CCC1=NCB(O)OC1  1.67 ± 0.03
C=NC1(CC)COB1O >> C=NC(=C)CC.O=BO  1.68 ± 0.03
C=NC1(CC)COB1O >> CCC1=NCCOB1O  2.30 ± 0.09
C=NC1(CC)COB1O >> C/N=C1\COB1O.C=C  2.51 ± 0.03
C=NC1(CC)COB1O >> C=NC(CC)COB=O  2.59 ± 0.03
C=C(Br)C=C(C)C >> C=C(C)/C=C(\C)Br  1.65 ± 0.02
C=C(Br)C=C(C)C >> Br.C=C=CC(=C)C  2.02 ± 0.02
C=C(Br)C=C(C)C >> C=C=CC(C)(C)Br  2.21 ± 0.02
C[SiH2]C(C)(C)C(=C=O)SSC >> CSS[C@@]1(C=O)[Si@@H](C)C1(C)C  1.44 ± 0.03
C[SiH2]C(C)(C)C(=C=O)SSC >> C=S.C[SiH2]C(C)(C)C(=S)C=O  2.11 ± 0.03
C[SiH2]C(C)(C)C(=C=O)SSC >> CSS[C@@H]1C(=O)[Si@@H](C)C1(C)C  2.16 ± 0.03
C[SiH2]C(C)(C)C(=C=O)SSC >> C[SiH2]C(=O)C(SSC)=C(C)C  2.38 ± 0.03
C[SiH2]C(C)(C)C(=C=O)SSC >> C=C(C)[SiH2]C.CSSC#CO  2.91 ± 0.03
C[SiH2]C(C)(C)C(=C=O)SSC >> C[SiH2]/C(C)=C(/SSC)C(C)=O  3.26 ± 0.03
C[SiH2]C(C)(C)C(=C=O)SSC >> C[SiH2]C(C)(C)C(=C=O)SCS  3.52 ± 0.09
C[SiH2]C(C)(C)C(=C=O)SSC >> C[SiH2]C(C)(C)C1=C(O)CSS1  3.68 ± 0.03